Calculated reactions (electronic energies, gas phase; closed-shell steps only; from a machine-learned potential, ±3 kJ/mol)

From BCN[C@@H]1OC[C@H](C)N1OC
- BCNC1N=C(C)CO1.CO: barrier 238 kJ/mol

---

From C#CNOC1=CC1
- N=C=CC1CC1=O: barrier 44 kJ/mol